Isomers by computed energy, kJ/mol (gas phase, electronic energies; best shapes found; from a machine-learned potential, ±3 kJ/mol)

C[C@@H]([SiH3])C(=O)[C@](N)(F)C=N  0
C/C([SiH3])=C1/ONCC1(N)F  149
C[C@@H]([SiH3])[C@]12ON1C[C@]2(N)F  232

---

C/C=C/CCOC(=O)C=O  0
CC/C=C/COC(=O)C=O  4
CCC1CCOC(=C=O)O1  109

---

C[C@@H]1OC=CO[C@@H](C)O1  0
C=COC(C)OCC=O  43
C=COC(C)O/C=C/O  83

---

CC(=O)N(CO)C(N)=S  0
CC(=O)/N=C(\N)SCO  34
C/C(O)=N/C(=N)SCO  75
C=C(O)/N=C(\N)SCO  129

---

CS(=O)(=O)C=C1CCCC1  0
CS(=O)(=O)[C@H]1[C@@H]2CCC[C@@H]21  12
CS1(=O)=CC2CCCC2O1  154
CS(=O)(O)=CC1C=CCC1  199
C=S(=O)(O)C1C2CCCC21  210
CS(=O)(O)=C1C2CCCC12  246

---

CC(=O)C(Cl)CCl  0
CC(=O)CC(Cl)Cl  3
C/C(O)=C/C(Cl)Cl  45
C=C(O)CC(Cl)Cl  47
C/C(O)=C\C(Cl)Cl  47